Computed reactant, transition state and product (gas phase, no zero-point energy; machine-learned potential, ±1.8 kJ/mol)

C=C(C)CCC(C)C(C)=O → C=C1OC[C@@H](C)CC[C@@H]1C

26
reactant, positions in Å
C 2.0 -1.6 -0.1
C 0.7 -1.8 0.0
C -0.1 -2.5 -1.0
C -0.1 -1.3 1.2
C -1.0 -0.0 0.9
C -0.2 1.3 0.9
C -1.1 2.5 1.0
C 0.7 1.4 -0.4
C 0.1 1.2 -1.7
O 1.8 1.9 -0.3
H 2.5 -1.9 -0.9
H 2.5 -1.0 0.7
H -0.9 -1.9 -1.4
H 0.5 -2.8 -1.9
H -0.5 -3.4 -0.6
H -0.8 -2.1 1.5
H 0.6 -1.1 2.0
H -1.7 0.1 1.8
H -1.6 -0.2 0.0
H 0.5 1.3 1.7
H -1.6 2.4 1.9
H -0.6 3.4 0.9
H -1.8 2.5 0.2
H 0.7 1.7 -2.5
H -1.0 1.5 -1.8
H 0.1 0.1 -1.9

26
transition state, 240 kJ/mol above the reactant
C 1.9 -1.1 -0.1
C 0.5 -1.4 -0.3
C 0.2 -2.6 -1.2
C -0.3 -1.2 1.0
C -1.1 0.1 1.1
C -0.2 1.4 0.9
C -1.0 2.7 1.0
C 0.6 1.3 -0.4
C -0.0 1.0 -1.6
O 1.9 1.0 -0.3
H 2.6 -1.3 -0.9
H 2.3 -0.8 0.8
H -0.9 -2.5 -1.5
H 0.8 -2.6 -2.1
H 0.3 -3.5 -0.7
H -1.1 -2.0 1.0
H 0.3 -1.3 1.8
H -1.6 0.2 2.0
H -1.8 0.2 0.3
H 0.5 1.4 1.7
H -1.6 2.7 1.9
H -0.4 3.6 0.9
H -1.7 2.7 0.1
H 0.6 0.9 -2.5
H -1.1 1.2 -1.7
H 0.2 -0.4 -1.0

26
product, 19 kJ/mol relative to the reactant
C 1.4 -0.7 -0.7
C 0.3 -1.8 -0.5
C 0.9 -3.1 -0.1
C -0.7 -1.4 0.6
C -1.3 0.0 0.4
C -0.3 1.2 0.6
C -1.0 2.4 1.1
C 0.4 1.5 -0.7
C 0.4 2.7 -1.3
O 1.0 0.4 -1.4
H 2.2 -1.1 -1.3
H 1.8 -0.4 0.3
H 0.2 -3.9 0.1
H 1.6 -3.5 -0.9
H 1.5 -3.0 0.8
H -1.5 -2.1 0.6
H -0.3 -1.4 1.6
H -2.1 0.2 1.2
H -1.8 0.1 -0.6
H 0.4 0.9 1.3
H -1.5 2.2 2.1
H -0.3 3.2 1.3
H -1.8 2.8 0.5
H 1.0 2.8 -2.3
H -0.1 3.5 -0.9
H -0.2 -1.9 -1.4

Bond lengths, start to saddle to product (Å; atoms in order): C9-H26 1.09, 1.57, 4.56; C1-O10 3.43, 2.10, 1.42; C2-H26 2.76, 1.27, 1.09


C#COB(C)O → C=C=O.CB=O (loss of ketene)

11
reactant, positions in Å
C 0.1 2.8 0.3
C 0.4 1.7 0.4
O 0.8 0.5 0.4
B -0.1 -0.5 -0.1
C 0.4 -2.0 0.0
O -1.3 -0.2 -0.6
H -0.2 3.9 0.3
H -0.3 -2.6 0.5
H 1.4 -2.1 0.5
H 0.5 -2.4 -1.0
H -1.4 0.8 -0.5

11
transition state, 147 kJ/mol above the reactant
C -0.3 2.5 0.1
C 0.6 1.6 0.5
O 1.1 0.5 0.5
B -0.2 -0.6 -0.1
C 0.4 -2.0 -0.0
O -1.2 0.1 -0.5
H -0.5 3.5 0.1
H -0.4 -2.7 0.5
H 1.3 -2.1 0.5
H 0.5 -2.4 -1.0
H -0.9 1.4 -0.3

11
product, 12 kJ/mol relative to the reactant
C -0.2 2.7 0.2
C 0.6 1.7 0.5
O 1.4 0.9 0.7
B -0.7 -1.1 -0.4
C 0.3 -2.3 -0.1
O -1.4 -0.2 -0.6
H 0.0 3.7 0.4
H -0.2 -3.1 0.5
H 1.1 -2.0 0.4
H 0.6 -2.8 -1.0
H -1.2 2.4 -0.3

Bond lengths, start to saddle to product (Å; atoms in order): O3-B4 1.41, 1.79, 3.11; O6-H11 0.96, 1.41, 2.61; C1-H11 2.69, 1.28, 1.08


CON1COC1 → C=NOC.C=O (retro-[2+2] cycloaddition)

13
reactant, positions in Å
C 0.3 1.7 -1.0
O 0.1 0.3 -0.9
N -0.0 -0.0 0.4
C -1.1 -1.0 0.6
O -0.2 -1.9 1.3
C 0.9 -1.2 0.8
H -0.5 2.3 -0.7
H 0.5 1.9 -2.1
H 1.2 2.0 -0.5
H -1.9 -0.6 1.2
H -1.5 -1.4 -0.4
H 1.6 -1.0 1.5
H 1.3 -1.6 -0.1

13
transition state, 192 kJ/mol above the reactant
C 0.3 1.6 -1.1
O 0.1 0.2 -1.1
N 0.1 -0.2 0.3
C -1.1 -1.0 0.7
O -0.5 -2.0 1.4
C 1.1 -1.0 0.7
H -0.6 2.1 -0.6
H 0.3 1.9 -2.2
H 1.2 1.9 -0.7
H -1.8 -0.4 1.3
H -1.6 -1.2 -0.3
H 1.3 -1.1 1.7
H 1.9 -1.1 -0.0

13
product, -31 kJ/mol relative to the reactant
C 0.2 1.6 -1.4
O 1.1 0.6 -1.2
N 0.6 -0.2 -0.2
C -1.5 -0.9 1.6
O -1.0 -1.8 2.2
C 1.4 -1.2 0.1
H -0.8 1.3 -1.6
H 0.6 2.2 -2.2
H 0.1 2.3 -0.5
H -1.5 0.1 2.0
H -2.1 -1.1 0.7
H 1.1 -1.9 0.9
H 2.4 -1.3 -0.4

Changing bonds at start, saddle and product (Å; atoms numbered as listed): N3-C4 1.48, 1.48, 2.88; O5-C6 1.43, 2.08, 3.26